Computed activation energies (gas phase, electronic energies)

{"reactant": "CCC1(C)CC(N)=C1Br", "reactions_kj_mol": [{"product": "C=C(N)/C(Br)=C(/C)CC", "barrier": 152, "error": 3, "type": "ring opening"}, {"product": "C.CCC1=C(Br)C(=N)C1", "barrier": 386, "error": 9, "type": "loss of methane"}, {"product": "CCC(C)(C)C(Br)=C=N", "barrier": 397, "error": 3}, {"product": "C.CCC1=CC(N)=C1Br", "barrier": 405, "error": 9, "type": "loss of methane"}]}